[R]CC(=O)N=[N+]=[N-]: calculated barriers against R (gas phase, electronic energies; products apart; closed-shell steps only; lowest routes found; machine-learned potential)

R = chloromethyl: [N-]=[N+]=NC(=O)CCCl → O=C=CCCl.[N-]=[N+]=N

| R | barrier (eV) | reaction energy (eV) |
|---|---|---|
| fluoromethyl | 2.75 ± 0.02 | 1.49 ± 0.02 |
| 4-cyanophenyl | 2.63 ± 0.04 | 1.35 ± 0.04 |
| 4-aminophenyl | 2.54 ± 0.04 | 1.43 ± 0.04 |
| 4-methoxyphenyl | 2.54 ± 0.04 | 1.42 ± 0.04 |
| methoxymethyl | 2.59 ± 0.03 | 1.52 ± 0.03 |
| trifluoromethoxy | 3.09 ± 0.03 | 1.98 ± 0.03 |
| chloromethyl | 2.65 ± 0.02 | 1.54 ± 0.02 |
| cyano | 2.78 ± 0.02 | 1.34 ± 0.02 |
| 4-(trifluoromethyl)phenyl | 2.62 ± 0.05 | 1.36 ± 0.05 |